Retro-[4+2] cycloaddition, calculated reaction energy and barrier (electronic energies, gas phase; products apart; closed-shell steps only; from a machine-learned potential)

reaction energy, barrier in kcal/mol
C[C@@]12C=C1CC[C@@H]2Br | C=C1C=C1C.C=CBr | +31.4 ± 0.6 | 53.6 ± 0.6
C1=NCCCO1 | C=C.C=NC=O | +34.1 ± 0.4 | 52.9 ± 0.4
C=C1OCOC(F)=C1C | C=C=C(C)C(=O)F.C=O | +21.6 ± 0.6 | 42.8 ± 0.6
CC1=COC=NC1 | C#CC.C=NC=O | +47.3 ± 0.5 | 69.5 ± 0.5
C[C@@H]1C(=S)O[C@@H]2C=C12 | CC=C1C=C1.O=C=S | -10.6 ± 0.6 | 14.1 ± 0.6
CC1=CCCC(F)O1 | C=CC(C)=O.C=CF | +36.3 ± 0.6 | 60.5 ± 0.6
C#CC1=NCC=C(C)N1 | C#CC#N.C=CC(C)=N | +24.9 ± 0.6 | 49.9 ± 0.7
O=COC1CC=C=CS1 | C#CC=C.O=COC=S | +20.4 ± 0.6 | 38.3 ± 0.7
O=C(F)C1=COCCC1 | C=C.C=C(C=O)C(=O)F | +39.1 ± 0.6 | 55.7 ± 0.6
ClC1=NOC=CS1 | N#CCl.O=CC=S | -11.0 ± 0.5 | 22.0 ± 2.1
CC[C@@]12C[C@@H](OC1=O)C(F)=N2 | CCC1=NC(F)=CC1.O=C=O | -14.0 ± 0.8 | 34.0 ± 0.8
C=C1OC=NCC1CC | C=C=CCC.C=NC=O | +47.3 ± 0.7 | 66.4 ± 0.7